Calculated start, saddle point and product (electronic energies, gas phase; machine-learned potential, ±0.6 kcal/mol)

C=NC(=S)C(C)(N)CC → C=C(N)CC.CN=C=S

Reactant (Å):
C -1.558 2.742 -0.427
N -0.519 2.017 -0.484
C -0.536 0.790 -1.125
S -0.871 0.658 -2.715
C -0.087 -0.377 -0.230
C -0.845 -0.305 1.096
N -0.326 -1.681 -0.819
C 1.432 -0.206 -0.025
C 2.033 -1.196 0.962
H -2.512 2.420 -0.845
H -1.494 3.715 0.045
H -0.575 0.587 1.656
H -0.611 -1.185 1.689
H -1.923 -0.289 0.919
H 0.010 -1.683 -1.776
H -1.324 -1.849 -0.885
H 1.625 0.818 0.297
H 1.905 -0.325 -1.003
H 3.118 -1.113 0.959
H 1.761 -2.215 0.699
H 1.692 -1.001 1.979

Transition state (Å), 40.8 kcal/mol above it:
C -1.531 2.586 0.047
N -0.807 2.095 -0.960
C -0.360 1.276 -1.712
S 0.164 0.582 -3.078
C -0.110 -0.560 0.035
C -0.868 -0.017 1.135
N -0.642 -1.491 -0.789
C 1.380 -0.438 0.004
C 2.032 -1.604 0.753
H -2.606 2.562 -0.076
H -1.094 3.396 0.612
H -1.208 1.075 0.886
H -0.266 0.098 2.033
H -1.782 -0.567 1.350
H -0.241 -1.499 -1.725
H -1.647 -1.564 -0.789
H 1.670 0.512 0.455
H 1.717 -0.429 -1.034
H 3.117 -1.521 0.710
H 1.742 -2.553 0.309
H 1.735 -1.615 1.802

Product (Å), at -1.4 kcal/mol:
C -1.362 2.620 -0.417
N -0.625 2.092 -1.517
C -0.297 1.298 -2.322
S 0.215 0.280 -3.434
C -0.206 -0.783 0.591
C -0.942 -0.386 1.641
N -0.693 -1.609 -0.418
C 1.254 -0.454 0.461
C 2.143 -1.683 0.643
H -2.378 2.844 -0.736
H -0.887 3.534 -0.073
H -1.376 1.885 0.386
H -0.485 0.171 2.445
H -1.985 -0.660 1.738
H -0.321 -1.414 -1.335
H -1.694 -1.713 -0.435
H 1.507 0.304 1.201
H 1.435 -0.021 -0.526
H 3.193 -1.417 0.542
H 1.909 -2.444 -0.099
H 1.991 -2.119 1.630

Changing bonds at start, saddle and product (Å; atoms numbered as listed): C3–C5 1.54, 2.55, 3.58; C6–H12 1.09, 1.17, 2.63; C1–H12 3.15, 1.76, 1.09